Isomers by computed energy, kJ/mol (gas phase, no zero-point energy; best shapes found; machine-learned potential)

| isomer | energy |
|---|---|
| S/C=C1/SCCC=NS1 | 0 |
| S=CC1SCCC=NS1 | 27 ± 3 |
| [SH+]=CC1SCC=C[N-]S1 | 152 ± 3 |
| [S-]C1=S2#[N+]CCCSC12 | 185 ± 3 |

| isomer | energy |
|---|---|
| N=C1CCPCC1 | 0 |
| NC1=CCPCC1 | 5 ± 2 |
| C=PC/C=C(\C)N | 89 ± 2 |

| isomer | energy |
|---|---|
| O=C/C(Cc1ccco1)=N\O | 0 |
| O=CC(Cc1ccco1)N=O | 73 ± 3 |
| O=C[C@@]1(N=O)C[C@@]12C=CCO2 | 172 ± 3 |
| O=CC(C=C=C/C=C\O)N=O | 230 ± 3 |

| isomer | energy |
|---|---|
| c1csc(CC2=NOCCC2)c1 | 0 |
| C=CCO/N=C/Cc1cccs1 | 93 ± 4 |
| O=N[C@@H]1C=C2SC=C[C@@H]2CCC1 | 109 ± 4 |
| C=CCC(Cc1cccs1)N=O | 115 ± 4 |
| C=CC/C=N\OC1C=CSC1=C | 169 ± 4 |

| isomer | energy |
|---|---|
| C[C@@H]1C[SiH2]CC[C@@]1(C)N | 0 |
| CC1(N)CC[SiH2]C1(C)C | 21 ± 3 |
| CC[SiH2]C(C)(C)C(C)=N | 47 ± 3 |
| CC(=N)CC[SiH2]C(C)C | 50 ± 3 |
| C=C(N)CC[SiH2]C(C)C | 70 ± 3 |
| C=CC(C)(N)C(C)(C)[SiH3] | 126 ± 3 |

| isomer | energy |
|---|---|
| CP(C)O/N=C/CC(F)F | 0 |
| CP(C)/C(CC(F)F)=N\O | 31 ± 3 |
| CP(C)C(CC(F)F)N=O | 92 ± 3 |
| CC(CC(F)F)P(C)N=O | 95 ± 9 |